[1,5] shift of a group: 10 computed examples (electronic energies, gas phase; closed-shell steps only; machine-learned potential)

reaction energy, barrier in kJ/mol
C=C=C/N=N/C(S)(Br)CN → C=C(S)/C=N\N=C(/Br)CN: -108 ± 3, 201 ± 9
C=CC1=C(CC)C1C → CC/C=C1C=C\1CC: +35 ± 1, 362 ± 2
C/C(F)=C1/CSC=N1 → CC1(F)C/C1=N\C=S: +195 ± 2, 281 ± 2
C/C=C/C(F)=C=C(Cl)SS → CC(/C=C(/F)C#CCl)SS: +19 ± 3, 202 ± 9
CC1=CN=C(S)CC1C → CC1=CCC(C)(S)N=C1: +20 ± 3, 267 ± 3
C=C=C/N=N/C(S)(Br)CN → C=C(Br)/C=N\N=C(/S)CN: -108 ± 3, 137 ± 9
CC1C=C(F)C(Cl)=C1 → CC1C=CC(F)=C1Cl: -2 ± 2, 191 ± 2
NC1=CC(F)(F)CC1=S → NC1=C(SF)CC(F)=C1: +100 ± 3, 290 ± 3
C=C1NOC(Cl)=C1C → C/C(C(=O)Cl)=C1\CN1: -81 ± 2, 107 ± 9
CC1C=C(F)C(Cl)=C1 → CC1C=CC(Cl)=C1F: +4 ± 2, 204 ± 2